Computed reactions, easiest found (electronic energies, gas phase; relative to the pair in contact; products in contact; from a machine-learned potential, ±3 kJ/mol)

reaction, reaction energy, barrier (kJ/mol)
COC1=CC1.[BH4-] -> B.COC1[CH-]C1 | 77 | 89
COC1=CC1.[BH4-] -> B.C.[O-]C1=CC1 | 0 | 106
COC1=CC1.[BH4-] -> B.[CH-]=C(C)OC | 36 | 143
FC(F)(F)OC1=CC1.[CH2-]C#N -> N#CCC1C[C-]1OC(F)(F)F | -166 | 26
FC(F)(F)OC1=CC1.[CH2-]C#N -> N#CCC/C=[C-]/OC(F)(F)F | -229 | 81
FC(F)(F)OC1=CC1.[CH2-]C#N -> CC#N.FC(F)(F)OC1=C[CH-]1 | 95 | 113
FC(F)(F)OC1=CC1.[CH2-]C#N -> C#CCCC#N.[O-]C(F)(F)F | -338 | 131